Loss of propene, calculated barrier and reaction energy (electronic energies, gas phase; products apart; closed-shell steps only; machine-learned potential, ±0.6 kcal/mol)

barrier, reaction energy in kcal/mol
CCCC1CC(SNC)=N1>>C=CC.CNSC1CC=N1  65.7  32.2
CCCOC#CS>>C=CC.O=C=CS  31.6  -14.1
CCC(N)CC(C)C>>C=CC.CCC(C)N  114.6  23.1
C=C/C(C)=C\SC(C)C>>C=CC.C=CC(C)C=S  52.9  30.8
CC(C)C1CCN=N1>>C1=NNCC1.C=CC  62.7  25.5
CCCOC#CS>>C=CC.OC#CS  60.9  17.0
CCCC/C(C)=N/C>>C=C(C)NC.C=CC  57.8  25.0
CCCOC1=CCNCO1>>C=CC.OC1=CCNCO1  71.2  13.5
C/C=C/C(C)(N)OCC>>C=CC.CCOC(C)=N  90.0  9.5